Calculated reactions, lowest barriers found (gas phase, electronic energies; relative to separate molecules; products apart, ions in contact)

reactant: N#CCCF.c1c[nH]cn1
product: FCCC1=N[C@H]2C=N[C@@H]1N2
barrier: 165 ± 3 kJ/mol
reaction energy: 93 ± 3 kJ/mol

reactant: N#CCCF.c1c[nH]cn1
product: N=C(CCF)C1C=NC=N1
barrier: 190 ± 3 kJ/mol
reaction energy: 40 ± 3 kJ/mol

reactant: N#CCCF.c1c[nH]cn1
product: N=C(CCF)C1N=CC=N1
barrier: 226 ± 3 kJ/mol
reaction energy: 36 ± 3 kJ/mol

reactant: N#CCCF.c1c[nH]cn1
product: N#C[C@H](CF)[C@H]1C=NCN1
barrier: 266 ± 3 kJ/mol
reaction energy: 28 ± 3 kJ/mol

reactant: N#CCCF.c1c[nH]cn1
product: N#CC[C@H](F)[C@H]1N=CCN1
barrier: 292 ± 3 kJ/mol
reaction energy: 6 ± 3 kJ/mol

* * *

reactant: C=NC1=NC1.O=C1COOC1
product: C1N=C2CN2C2(COOC2)O1
barrier: 71 ± 3 kJ/mol
reaction energy: -66 ± 3 kJ/mol

reactant: C=NC1=NC1.O=C1COOC1
product: C=NC1=CN1C1(O)COOC1
barrier: 146 ± 3 kJ/mol
reaction energy: 77 ± 3 kJ/mol

reactant: C=NC1=NC1.O=C1COOC1
product: C=NC1(OC2COOC2)C=N1
barrier: 163 ± 3 kJ/mol
reaction energy: -36 ± 3 kJ/mol

reactant: C=NC1=NC1.O=C1COOC1
product: C=NC1(C2(O)COOC2)C=N1
barrier: 179 ± 3 kJ/mol
reaction energy: -66 ± 3 kJ/mol

* * *

reactant: N#CCOc1ccccc1.P
product: N=C(P)COc1ccccc1
barrier: 218 ± 3 kJ/mol
reaction energy: -43 ± 3 kJ/mol

* * *

reactant: BC.N#CCCN
product: CBN=CCCN
barrier: 24 ± 2 kJ/mol
reaction energy: -156 ± 2 kJ/mol

reactant: BC.N#CCCN
product: CBC(N)CC#N.[H][H]
barrier: 103 ± 2 kJ/mol
reaction energy: 19 ± 2 kJ/mol

reactant: BC.N#CCCN
product: BC(C#N)CN.C
barrier: 135 ± 2 kJ/mol
reaction energy: -2 ± 2 kJ/mol

* * *

reactant: CC(=O)OCC#N.c1c[nH]cn1
product: CC(=O)OCC1=N[C@H]2N=C[C@@H]1N2
barrier: 153 ± 4 kJ/mol
reaction energy: 81 ± 4 kJ/mol

reactant: CC(=O)OCC#N.c1c[nH]cn1
product: CC(=O)OCC(=N)n1ccnc1
barrier: 194 ± 4 kJ/mol
reaction energy: -41 ± 4 kJ/mol

reactant: CC(=O)OCC#N.c1c[nH]cn1
product: CC(=O)OCC(=N)C1C=NC=N1
barrier: 199 ± 4 kJ/mol
reaction energy: 20 ± 4 kJ/mol

reactant: CC(=O)OCC#N.c1c[nH]cn1
product: C=C(OCC#N)OC1CN=CN1
barrier: 204 ± 4 kJ/mol
reaction energy: 124 ± 4 kJ/mol

reactant: CC(=O)OCC#N.c1c[nH]cn1
product: CC(=O)O[C@H](C#N)[C@@H]1C=NCN1
barrier: 248 ± 4 kJ/mol
reaction energy: 17 ± 4 kJ/mol

* * *

reactant: CCCC(=O)O[O-]
product: CCCC1([O-])OO1
barrier: 46 ± 1 kJ/mol
reaction energy: 12 ± 1 kJ/mol

reactant: CCCC(=O)O[O-]
product: CC/C=C(\[O-])OO
barrier: 64 ± 1 kJ/mol
reaction energy: 4 ± 1 kJ/mol

reactant: CCCC(=O)O[O-]
product: C=CC.O=[C-]OO
barrier: 232 ± 1 kJ/mol
reaction energy: 150 ± 1 kJ/mol

reactant: CCCC(=O)O[O-]
product: CC/C=C(/O)O[O-]
barrier: 260 ± 1 kJ/mol
reaction energy: 136 ± 1 kJ/mol